[R]CC(=O)SC with methyl vinyl ether (addition): computed barriers for 9 substituents R (gas phase, electronic energies; relative to separate molecules; lowest routes found; ±0.8 kcal/mol)

R = 2-thienyl: C=COC.CSC(=O)Cc1cccs1 → COC(C)O/C(=C\c1cccs1)SC

R,barrier / kcal/mol,reaction energy / kcal/mol
H,39.8,1.7
2-hydroxyethyl,38.5,1.4
chloromethyl,36.2,-0.5
methylthio,37.4,0.4
trifluoromethyl,34.5,1.0
hydroxymethyl,40.5,2.9
silyl,34.8,0.1
amino,37.1,-5.7
2-thienyl,31.2,-5.2